Computed reactions and their energies (electronic energies, gas phase; reactants and products apart; closed-shell steps only; from a machine-learned potential)

product, reaction energy (kJ/mol)

**C=C(C)OC(F)(F)F.CN(C)C**
CN(C)CC(C)(C)OC(F)(F)F	-101 ± 4
CCC(C)(OC(F)(F)F)N(C)C	-113 ± 4

---

**C=C/C=C/OC.C=CO**
CO[C@H]1C=CCC[C@H]1O	-163 ± 2  ([4+2] cycloaddition)
CO[C@H]1C=CCC[C@@H]1O	-163 ± 2  ([4+2] cycloaddition)
CO[C@H]1C=CC[C@H](O)C1	-156 ± 2  ([4+2] cycloaddition)
CO[C@H]1C=CC[C@@H](O)C1	-163 ± 2  ([4+2] cycloaddition)
CO/C=C/C(C)CC=O	-120 ± 2  (addition)
C=CCC(CC=O)OC	-102 ± 2  (addition)
C=CC(CC=O)COC	-99 ± 2  (addition)
CO/C=C/[C@@H]1C[C@@H](O)C1	-61 ± 2  ([2+2] cycloaddition)
C=C=C[C@H](OC)[C@H](C)O	-34 ± 2  (addition)

---

**C=N/C(S)=N/C(C)=C/C**
C=NC(=S)/N=C(/C)CC	-29 ± 3  ([1,5] hydrogen shift)

---

**C/C=C/C#N.C=CC(=C)C**
CC1=CC[C@H](C#N)[C@@H](C)C1	-182 ± 3  ([4+2] cycloaddition)
CC1=CC[C@H](C)[C@@H](C#N)C1	-182 ± 3  ([4+2] cycloaddition)
C=C=C(C)CC(C)CC#N	-40 ± 3  (addition)
C=C[C@]1(C)CN=C=C[C@@H]1C	104 ± 3  ([4+2] cycloaddition)
C=C[C@]1(C)CN=C=C[C@H]1C	111 ± 3  ([4+2] cycloaddition)
C=CC(=C)C/N=C/C=C/C	3 ± 3  (addition)
C=C(C)C(C)N=C=C=CC	93 ± 3  (addition)
C=C(C)CCN=C=C=CC	97 ± 3  (addition)

---

**C=C/C=C\CC=C.O=P(O)(O)O**
C=C/C=C/C(C=C)P(O)(O)(O)O	78 ± 4  (addition)

---

**C=N/C(C)=N\C(=O)C(C)(C)O**
CC1=NCOC(C(C)(C)O)=N1	-36 ± 3  (ring closure (ring of 6))
C=NC(C)N=C=O.CC(C)=O	33 ± 3  (loss of acetone)
C=NC1(C)NC(=O)C(C)(C)O1	-66 ± 3
C=C1N=C(C(C)(C)O)OCN1	2 ± 3
C=N/C(C)=N\C(=O)C(=C)C.O	71 ± 3  (loss of water)
C#N.C/C=N/C(=O)C(C)(C)O	41 ± 3  (loss of hydrogen cyanide)

---

**C=C(OCN)C(C)=C=O**
C=C1OC[NH2+]C([O-])=C1C	25 ± 3  (ring closure (ring of 6))
CC1=C(OCN)CC1=O	-17 ± 3  (ring closure (ring of 4))
C=N.CC(=O)C(C)=C=O	14 ± 3
C/C(OCN)=C1\CC1=O	97 ± 3

---

**N=C1OC1=N**
N=C=O.[C-]#[NH+]	-102 ± 2  (retro-[2+1] cycloaddition)